Isomers by computed energy, kJ/mol (electronic energies, gas phase; best shapes found; from a machine-learned potential, ±2 kJ/mol)

FC1=CCCC=C=C1Cl < FC12CCC=CC1=C2Cl < FC1=C(Cl)C#CCCC1 < FC1CCC=C=C=C1Cl < C=C(F)C(Cl)=C=C1CC1
0, 19, 30, 69, 79

---

CC1=[NH+]CC(C[SiH3])[BH2-]1 < C[BH2-]C1=[NH+]CC1C[SiH3] < B[C@@]1(C)NC[C@H]1C[SiH3] < [BH3-]CC1=[NH+]CC1C[SiH3]
0, 108, 126, 158

---

[BH3-]O/C(C)=[NH+]\CBr < [BH3-][O+](CBr)C(C)=N < [BH3-][OH+]C(=C)NCBr < [BH3-][OH+][C@@]1(C)N[C@@H]1Br
0, 118, 133, 164

---

CN/C=C/C[Si](C)(O)S < CN/C=C/[Si](C)(S)CO < C/[NH+]=C\C[Si](C)([S-])CO
0, 153, 184

---

CC/C=C(\C=O)OC < CC/C=C(/O)[C]OC < CC/C=C(\[C]O)OC < CCC1C(O)=C1OC < CC/C=C(/[C]O)OC
0, 182, 195, 198, 222

---

CCC(=S)NC=S < C/C=C1\NCSS1 < C=N/C(=C\C)SS
0, 31, 86